Lowest calculated barriers found (electronic energies, gas phase; reactants and products apart; from a machine-learned potential)

reaction, barrier, reaction energy (kcal/mol)
C#[N+][O-].Sc1ccccc1>>O/N=C\Sc1ccccc1  14 ± 1  -34 ± 1
C#[N+][O-].Sc1ccccc1>>SC1=CC=C[C@@H]2ON=C[C@H]12  19 ± 1  -13 ± 1
C#[N+][O-].Sc1ccccc1>>S[C@@]12C=CC=C[C@@H]1C=NO2  22 ± 1  -12 ± 1
C#[N+][O-].Sc1ccccc1>>S[C@@]12C=CC=C[C@@H]1ON=C2  24 ± 1  -11 ± 1
C#[N+][O-].Sc1ccccc1>>[O-][N+]1=C[C@H]2C=C[C@]1(S)C=C2  37 ± 1  12 ± 1
C#[N+][O-].Sc1ccccc1>>[O-][N+]1=C[C@@H]2C=CC=C(S)[C@@H]21  41 ± 2  8 ± 1
C#[N+][O-].Sc1ccccc1>>[O-][N+]1=C[C@]2(S)C=C[C@H]1C=C2  43 ± 2  13 ± 1
C#[N+][O-].Sc1ccccc1>>[O-][N+]#CC1C=CCC(S)=C1  47 ± 1  8 ± 1
C#[N+][O-].Sc1ccccc1>>[O-][N+]#C[C@H]1C=C[C@H](S)C=C1  48 ± 1  10 ± 1
C#[N+][O-].Sc1ccccc1>>C#N.O=[SH]c1ccccc1  51 ± 1  -26 ± 1
C#[N+][O-].C[Si](C)(C)c1ccccc1>>C[Si](C)(C)[C@]12C=C[C@H](C=C1)C=[N+]2[O-]  39 ± 1  10 ± 1
C#[N+][O-].C[Si](C)(C)c1ccccc1>>C#N.CO[Si](C)(C)c1ccccc1  57 ± 1  -69 ± 1
C#[N+][O-].Clc1ccccc1>>ClC1=CC=C[C@@H]2ON=C[C@H]12  20 ± 1  -12 ± 1
C#[N+][O-].Clc1ccccc1>>ClC1=C[C@@H]2C=NO[C@@H]2C=C1  22 ± 1  -10 ± 1
C#[N+][O-].Clc1ccccc1>>[O-][N+]1=C[C@H]2C=C[C@]1(Cl)C=C2  40 ± 1  15 ± 1
C#[N+][O-].Clc1ccccc1>>[O-][N+]1=C[C@@H]2C=CC=C(Cl)[C@@H]21  42 ± 2  12 ± 1
C#[N+][O-].Clc1ccccc1>>[O-][N+]#C[C@H]1C=C[C@H](Cl)C=C1  49 ± 1  10 ± 1
C#[N+][O-].Clc1ccccc1>>[O-][N+]#CC1(Cl)C=CCC=C1  51 ± 1  12 ± 1
C#CCc1ccccc1.c1ccoc1>>C#CC[C@]12C=C[C@H](C=C1)[C@@H]1C=CO[C@@H]12  42 ± 1  14 ± 1
Nc1ccccc1.c1ccoc1>>NC1=C[C@@H]2C=C[C@H]1[C@@H]1OC=C[C@H]21  42 ± 1  15 ± 1
Nc1ccccc1.c1ccoc1>>N[C@]12C=C[C@H](C=C1)[C@@H]1OC=C[C@@H]12  43 ± 1  19 ± 1
Nc1ccccc1.c1ccoc1>>N[C@]12C=C[C@H](C=C1)[C@@H]1C=CO[C@@H]12  43 ± 1  18 ± 1
Nc1ccccc1.c1ccoc1>>N[C@@]12C=CC=C[C@@H]1[C@H]1C=C[C@@H]2O1  45 ± 1  26 ± 1
Nc1ccccc1.c1ccoc1>>N=C1C=CC=C[C@@H]1[C@@H]1C=COC1  49 ± 1  21 ± 1
Nc1ccccc1.c1ccoc1>>N=C1C=CC=C[C@@H]1[C@H]1C=COC1  51 ± 1  21 ± 1
Nc1ccccc1.c1ccoc1>>N=C1C=CC=C[C@@H]1[C@@H]1CC=CO1  53 ± 1  20 ± 1
Nc1ccccc1.c1ccoc1>>Nc1ccc(C2C=CCO2)cc1  58 ± 1  -4 ± 1
Nc1ccccc1.c1ccoc1>>NC1=CC(c2ccco2)C=CC1  60 ± 1  8 ± 1
Nc1ccccc1.c1ccoc1>>NC1=CCC=CC1c1ccco1  61 ± 1  7 ± 1
Nc1ccccc1.c1ccoc1>>NC1=CCC=CC1c1ccoc1  65 ± 1  10 ± 1
Nc1ccccc1.c1ccoc1>>NC1(c2ccoc2)C=CCC=C1  66 ± 1  14 ± 1
Nc1ccccc1.c1ccoc1>>NC1=CC(c2ccoc2)C=CC1  67 ± 1  9 ± 1
Nc1ccccc1.c1ccoc1>>N[C@H]1C=C[C@H](c2ccoc2)C=C1  69 ± 1  16 ± 1
N#Cc1ccccc1.c1ccoc1>>N#C[C@]12C=C[C@H](C=C1)[C@@H]1OC=C[C@@H]12  39 ± 1  17 ± 1
N#Cc1ccccc1.c1ccoc1>>N#CC1=C[C@@H]2[C@H](C=C1)[C@H]1C=C[C@@H]2O1  40 ± 1  21 ± 1
N#Cc1ccccc1.c1ccoc1>>N#CC1=C[C@@H]2[C@H](C=C1)[C@@H]1C=C[C@H]2O1  40 ± 1  20 ± 1
N#Cc1ccccc1.c1ccoc1>>N#CC1=C[C@@H]2C=C[C@H]1[C@H]1C=CO[C@@H]21  41 ± 1  14 ± 1
N#Cc1ccccc1.c1ccoc1>>N#C[C@]12C=C[C@H](C=C1)[C@@H]1C=CO[C@@H]12  43 ± 1  18 ± 1
N#Cc1ccccc1.c1ccoc1>>N#Cc1cccc(C2C=CCO2)c1  57 ± 1  -4 ± 1
N#Cc1ccccc1.c1ccoc1>>N#Cc1ccccc1C1C=CCO1  57 ± 1  -5 ± 1
N#Cc1ccccc1.c1ccoc1>>C1=N[C@@H]2C=CO[C@@H]2[C@@H]2C=CC=CC=12  61 ± 1  55 ± 1
N#Cc1ccccc1.c1ccoc1>>N#CC1(c2ccco2)C=CCC=C1  63 ± 1  14 ± 1
N#Cc1ccccc1.c1ccoc1>>N#C[C@H]1C=C[C@H](c2ccoc2)C=C1  64 ± 1  14 ± 1
N#Cc1ccccc1.c1ccoc1>>C1=N[C@@H]2OC=C[C@@H]2[C@@H]2C=CC=CC=12  65 ± 1  56 ± 1
N#Cc1ccccc1.c1ccoc1>>N=C=C1C=CC=CC1c1ccco1  79 ± 1  31 ± 1